Calculated barriers (gas phase, electronic energies; relative to separate molecules; from a machine-learned potential, ±0.5 kcal/mol)

C/C([NH2:1])=[N:2]/O.FC(Br)N=[C:4]=[O:3] → CC(=[NH:1])[N:2](O)/[C:4](=N\C(F)Br)[OH:3] (addition): broken N1–H5; formed N2–C4, H5–O3; barrier 32 kcal/mol

* * *

C[CH2:1][C:2]1(C)OC[BH:3]1 → C[CH:1]1[C:2](C)=[O+]C[BH2-:3]1 (rearrangement): broken C1–H4, C2–B3; formed C1–B3, B3–H4; barrier 18 kcal/mol

CC[C:1]1([CH3:2])OC[BH:3]1 → CC[C:1]1=[O+]C[BH2-:3][CH2:2]1 (rearrangement): broken C1–B3, C2–H4; formed C2–B3, B3–H4; barrier 21 kcal/mol

CC[C:1]1([CH3:2])BC[O:3]1 → CC[C:1](BC[OH:3])=[CH2:2] (rearrangement): broken C1–O3, C2–H4; formed O3–H4; barrier 58 kcal/mol

* * *

NC(C#[C:2]F)=[S:1] → NC1=C=[C:2](F)[S:1]1 (ring closure (ring of 4)): formed S1–C2; barrier 35 kcal/mol

FC#CC([NH2:1])=[S:2] → FC#CC(=[NH:1])[SH:2] ([1,3] hydrogen shift): broken N1–H3; formed S2–H3; barrier 39 kcal/mol

F[C:3]#C[C:2](=S)[NH2:1] → F[C:3](=C=[C:2]=S)[NH2:1] ([1,3] shift of a group): broken N1–C2; formed N1–C3; barrier 57 kcal/mol

F[C:4]#[C:3]C([NH2:1])=[S:2] → F/[CH:4]=[C:3]1/C(=[NH:1])[S:2]1 (rearrangement): broken N1–H5; formed S2–C3, C4–H5; barrier 67 kcal/mol

FC#[C:3][C:2](=S)[NH2:1] → FC#[CH:3].S=[C:2]=[NH:1] (fragmentation): broken N1–H4, C2–C3; formed C3–H4; barrier 75 kcal/mol

N[C:1](=[S:2])[C:3]#[C:4]F → N[C:1]1=[C:4](F)[C:3][S:2]1 (rearrangement): broken C1–C3; formed C1–C4, S2–C3; barrier 86 kcal/mol